Computed reactions and their energies (gas phase, no zero-point energy; reactants and products apart; from a machine-learned potential, ±4 kJ/mol)

Reactant: CN(C=O)NS.S=C1C=C(Br)N1
Product: CN(C=O)NSC1(S)C=C(Br)N1
Reaction energy: -60 kJ/mol

Reactant: CN(C=O)NS.S=C1C=C(Br)N1
Product: CN(NS)[C@@H](O)[C@H]1C(=S)N=C1Br
Reaction energy: -37 kJ/mol

Reactant: CN(C=O)NS.S=C1C=C(Br)N1
Product: CN(C=O)N(S)C1(Br)C=C(S)N1
Reaction energy: -70 kJ/mol

Reactant: CN(C=O)NS.S=C1C=C(Br)N1
Product: CN(C=O)NS.S=C1CC(Br)=N1
Reaction energy: -30 kJ/mol